Computed barriers and reaction energies (gas phase, electronic energies; reactants and products apart; from a machine-learned potential, ±0.7 kcal/mol)

O=[C:1](CCc1ccccc1)[F:2].[BH3:3]>>O=[CH:1]CCc1ccccc1.[F:2][BH2:3]
broken C1-F2, B3-H4; formed C1-H4, F2-B3
Ea = 9.9 kcal/mol; energy change -34.1 kcal/mol

F[C:1](CCc1ccccc1)=[O:2].[BH3:3]>>F[C:1](CCc1ccccc1)([OH:2])[BH2:3]
broken B3-H4; formed C1-B3, O2-H4
Ea = 71.2 kcal/mol; energy change -7.5 kcal/mol


C(=[CH2:3])[OH:4].CS(=O)C[C:1](F)=[O:2]>>CS(=O)C[C:1](F)([OH:2])[CH2:3]C=[O:4]
broken O4-H5; formed C1-C3, O2-H5
Ea = 22.7 kcal/mol; energy change -18.4 kcal/mol

C=C[OH:3].CS(=O)C[C:1](=O)[F:2]>>C=C[O:3][C:1](=O)CS(C)=O.[FH:2]
broken C1-F2, O3-H4; formed C1-O3, F2-H4
Ea = 32.2 kcal/mol; energy change -6.5 kcal/mol

CS([CH2:1]C(=O)F)=[O:2].O[CH:4]=[CH2:3]>>C[S+](/[CH:1]=C(/[O-])F)[O:2][CH:4](O)[CH3:3]
broken C1-H5; formed O2-C4, H5-C3
Ea = 33.3 kcal/mol; energy change -8.0 kcal/mol

CS([CH2:1]C(=O)F)=[O:2].O[CH:4]=[CH2:3]>>C[S+](/[CH:1]=C(/[O-])F)[O:2][CH2:3][CH2:4]O
broken C1-H5; formed O2-C3, H5-C4
Ea = 56.8 kcal/mol; energy change 1.9 kcal/mol


CC(C)(C)C[C:1](F)=[O:2].C[NH:3]C>>CC(C)(C)C[C:1](F)([OH:2])[N:3](C)C
broken N3-H4; formed C1-N3, O2-H4
Ea = 27.8 kcal/mol; energy change -4.9 kcal/mol

CC(C)(C)[CH2:1][C:2](=O)F.CN[CH3:3]>>CC(C)(C)[CH3:1].CN[CH2:3][C:2](=O)F
broken C1-C2, C3-H4; formed C1-H4, C2-C3
Ea = 96.3 kcal/mol; energy change -1.6 kcal/mol


CN[C@@]1(F)CC[C@:1]([OH:2])([SH:3])C1>>CNC1(F)CC[C:1](=[S:3])C1.[OH2:2]
broken C1-O2, S3-H4; formed O2-H4
Ea = 40.0 kcal/mol; energy change 9.7 kcal/mol

CN[C@@]1(F)CC[C@:1]([OH:2])([SH:3])C1>>CNC1(F)CC[C:1](=[O:2])C1.[SH2:3]
broken C1-S3, O2-H4; formed S3-H4
Ea = 50.0 kcal/mol; energy change 6.7 kcal/mol

CN[C@@]1(F)C[CH2:1][C@:2](O)([SH:3])C1>>CNC(F)(C[CH3:1])C[C:2](O)=[S:3]
broken C1-C2, S3-H4; formed C1-H4
Ea = 69.9 kcal/mol; energy change 1.9 kcal/mol